Isomers by computed energy, kcal/mol (gas phase, electronic energies; best shapes found; ±0.6 kcal/mol)

| isomer | energy |
|---|---|
| C[C@H](Br)[C@H](Cl)[C@H](C)C=O | 0 |
| CC[C@](Cl)(Br)[C@H](C)C=O | 2 |
| CCC(Cl)(Br)/C(C)=C/O | 8 |